Calculated reactions (electronic energies, gas phase; machine-learned potential)

reaction, barrier (kcal/mol)
COC1C[SiH2]1 >> C/[O+]=C\C[SiH2-]  16.3 ± 0.4
COC1C[SiH2]1 >> C=C[SiH2]OC  59.9 ± 2.1
COC1C[SiH2]1 >> C=[O+][CH-][SiH2]C  60.9 ± 2.0
COC1C[SiH2]1 >> C1=C[SiH2]1.CO  66.0 ± 0.4